Calculated barriers (gas phase, no zero-point energy; relative to separate molecules)

C(#[CH:1])[OH:2].C=C[CH:4]=[CH2:3]>>C=C[CH:4]([CH:1]=C=[O:2])[CH3:3]
broken O2-H5; formed C1-C4, H5-C3
barrier 17.1 ± 0.3 kcal/mol

C(#[CH:1])[OH:2].C=C[CH:3]=[CH2:4]>>C=C[CH2:3][CH2:4][CH:1]=C=[O:2]
broken O2-H5; formed C1-C4, H5-C3
barrier 19.4 ± 0.3 kcal/mol

C(C=[CH2:4])=[CH2:3].O[C:2]#[CH:1]>>O[C:2]1=[CH:1][CH2:4]C=C[CH2:3]1
formed C1-C4, C2-C3
barrier 24.3 ± 0.3 kcal/mol

C(#[CH:1])[OH:2].C(C=[CH2:4])=[CH2:3]>>C(=[CH:1][CH2:3]/C=C\[CH3:4])=[O:2]
broken O2-H5; formed C1-C3, H5-C4
barrier 31.4 ± 0.3 kcal/mol

C#C[OH:1].C=C[CH:3]=[CH2:2]>>C#C[O:1][CH2:2][CH2:3]C=C
broken O1-H4; formed O1-C2, H4-C3
barrier 47.0 ± 0.3 kcal/mol


C1CC([C:2]#[CH:1])C1.CC(C=[CH2:4])=[CH2:3]>>CC1=C[CH2:4][C:2](C2CCC2)=[CH:1][CH2:3]1
formed C1-C3, C2-C4
barrier 25.5 ± 0.5 kcal/mol

C1CC([C:2]#[CH:1])C1.C=CC(=[CH2:3])[CH3:4]>>C=CC([CH2:3]/[CH:1]=[CH:2]/C1CCC1)=[CH2:4]
broken C4-H5; formed C1-C3, C2-H5
barrier 35.5 ± 0.5 kcal/mol

C#CC1C[CH2:1]C1.CC(C=[CH2:3])=[CH2:2]>>C#C[C@@H]1C[C@H:1]([CH2:2]/C(C)=C\[CH3:3])C1
broken C1-H4; formed C1-C2, H4-C3
barrier 58.8 ± 2.1 kcal/mol

C(#[CH:1])[CH:2]1CC[CH2:3]1.C=C(C)[CH:4]=[CH2:5]>>C=C(C)[CH:4]1[CH:1]=C=[CH:2]CC[CH2:3][CH2:5]1
broken C2-C3; formed C1-C4, C3-C5
barrier 67.9 ± 2.0 kcal/mol


N#C[C:3](C[CH2:2]C(c1ccc(F)cc1)=[O:1])=[O:4]>>N#C[C:3]1([OH:4])C[CH:2]=C(c2ccc(F)cc2)[O:1]1
broken C2-H5; formed O1-C3, O4-H5
barrier 47.3 ± 1.1 kcal/mol


N#CCC(=C=N)C[NH:1]C[SH:2]>>N#CCC(=C=N)C[NH2+:1]C[S-:2]
broken S2-H3; formed N1-H3
barrier 32.0 ± 0.7 kcal/mol

N#CCC(=C=N)C[NH:1][CH2:2][SH:3]>>N#CCC(=C=N)C[N:1]=[CH2:2].[SH2:3]
broken N1-H4, C2-S3; formed S3-H4
barrier 43.3 ± 0.7 kcal/mol

N=C=C(C[C:2]#[N:1])C[NH:3]CS>>N=C=C1C[C:2](=[NH:1])[N:3](CS)C1
broken N3-H4; formed N1-H4, C2-N3
barrier 65.2 ± 0.7 kcal/mol


CC(=O)[C:2]#[CH:1].[N+](#[CH:3])[O-:4]>>CC(=O)[c:2]1[cH:1][o:4]n[cH:3]1
formed C1-O4, C2-C3
barrier 9.7 ± 0.6 kcal/mol

C#C[C:1](C)=[O:2].[N+](#[CH:3])[O-:4]>>C#C[C:1]1(C)[O:2][CH:3]=N[O:4]1
formed C1-O4, O2-C3
barrier 15.9 ± 0.6 kcal/mol

C#C[C:1](C)=[O:2].[O-][N+:4]#[CH:3]>>C#C[C:1]1(C)[O:2][CH:3]=[N+:4]1[O-]
formed C1-N4, O2-C3
barrier 45.7 ± 0.6 kcal/mol


C(#[CH:1])[NH2:2].CN>>C(=[CH2:1])=[NH:2].CN
broken N2-H3; formed C1-H3
barrier 27.8 ± 0.4 kcal/mol

C#[C:1]N.C[NH2:2]>>[CH-]=[C:1](N)[NH2+:2]C
formed C1-N2
barrier 31.4 ± 0.3 kcal/mol

NC#[CH:1].N[CH3:2]>>N[C][CH2:1][CH2:2]N
broken C2-H3; formed C1-C2, C1-H3
barrier 50.5 ± 2.0 kcal/mol

C[NH2:3].N[C:1]#[CH:2]>>C[NH:3][C:1](N)=[CH2:2]
broken N3-H4; formed C1-N3, C2-H4
barrier 60.2 ± 0.3 kcal/mol

N[C:1]#[CH:2].N[CH3:3]>>N/[CH:1]=[CH:2]\[CH2:3]N
broken C3-H4; formed C1-H4, C2-C3
barrier 62.6 ± 2.0 kcal/mol


COC(C=[CH2:4])=[CH2:3].NC[C:2]#[CH:1]>>COC1=C[CH2:4][CH:1]=[C:2](CN)[CH2:3]1
formed C1-C4, C2-C3
barrier 29.0 ± 0.7 kcal/mol

C#C[CH2:1]N.C=C(OC)[CH:2]=[CH2:3]>>C#C[C@H:1](N)[C@H:2](C(=C)OC)[CH3:3]
broken C1-H4; formed C1-C2, H4-C3
barrier 49.5 ± 2.1 kcal/mol


CN(C)[CH:4]=[CH2:3].CS(C#[CH:1])=[O:2]>>CN(C)[CH:4]1[CH:1]=[C-][S+](C)[O:2][CH2:3]1
formed C1-C4, O2-C3
barrier 40.3 ± 0.8 kcal/mol